Calculated reactions, lowest barriers found (electronic energies, gas phase; products apart, ions in contact; closed-shell steps only; from a machine-learned potential)

C[SiH2][C@H](O)[C@H](C)N
- C[C@H](N)[C@H](C)[SiH2]O: barrier 66.5 ± 0.5 kcal/mol, ΔE -33.1 ± 0.5 kcal/mol
- C[SiH2]/C=C(\C)N.O: barrier 69.8 ± 0.5 kcal/mol, ΔE 1.4 ± 0.5 kcal/mol  (loss of water)
- C/C=C(/O)[SiH2]C.N: barrier 72.4 ± 0.5 kcal/mol, ΔE 11.8 ± 0.5 kcal/mol  (loss of ammonia)
- C=CC(O)[SiH2]C.N: barrier 74.5 ± 0.5 kcal/mol, ΔE 19.6 ± 0.5 kcal/mol  (loss of ammonia)
- C/[SiH]=C/C(C)N.O: barrier 76.0 ± 0.5 kcal/mol, ΔE 29.1 ± 0.5 kcal/mol  (loss of water)
- CC=N.C[SiH2]CO: barrier 80.1 ± 2.1 kcal/mol, ΔE 22.7 ± 0.5 kcal/mol
- CCN.C[SiH2]C=O: barrier 99.6 ± 0.5 kcal/mol, ΔE 22.3 ± 0.5 kcal/mol
C=CC(C#CC)N/C=C/CN
- CC#CC1(N/C=C/CN)CC1: barrier 63.2 ± 0.8 kcal/mol, ΔE 1.9 ± 0.8 kcal/mol
CS[C@]1(C)CN[C@@]1(N)Cl
- CSC1(C)CNC1=[NH2+].[Cl-]: barrier 5.1 ± 0.6 kcal/mol, ΔE -9.7 ± 0.6 kcal/mol  (dissociation)
- CSC1(C)CNC1=N.Cl: barrier 53.9 ± 0.6 kcal/mol, ΔE 8.3 ± 0.6 kcal/mol  (loss of hydrogen chloride)
- CSC1(C)CN=C1N.Cl: barrier 56.4 ± 0.6 kcal/mol, ΔE 7.6 ± 0.6 kcal/mol  (loss of hydrogen chloride)
C=CNC(C=C)C(C)(C)C
- CC(C)(C)/C=C/CCC=N: barrier 33.4 ± 0.7 kcal/mol, ΔE -8.6 ± 0.7 kcal/mol  ([3,3] sigmatropic shift)
- C=C(C)C.C=CN/C=C/C: barrier 57.4 ± 0.7 kcal/mol, ΔE 17.7 ± 0.7 kcal/mol
- C/C=C/C(C)(C)C.C=C=N: barrier 61.2 ± 0.7 kcal/mol, ΔE 19.0 ± 0.7 kcal/mol
- C=CC(/N=C/C)C(C)(C)C: barrier 61.9 ± 0.7 kcal/mol, ΔE -6.5 ± 0.7 kcal/mol  ([1,3] hydrogen shift)
- C=CNC1CCCC1(C)C: barrier 104.7 ± 0.7 kcal/mol, ΔE -15.8 ± 0.7 kcal/mol
C=C(C)C(C)(Cl)NCC
- C=C(C)/C(C)=[NH+]/CC.[Cl-]: barrier 12.9 ± 0.6 kcal/mol, ΔE 1.9 ± 0.6 kcal/mol  (dissociation)
- CCN1C[C@H](C)[C@]1(C)Cl: barrier 82.5 ± 2.1 kcal/mol, ΔE 3.8 ± 0.6 kcal/mol
- CCCC(C)(Cl)C(C)=N: barrier 97.5 ± 2.1 kcal/mol, ΔE -9.5 ± 0.6 kcal/mol
- C[C@H]1CCCN[C@]1(C)Cl: barrier 103.1 ± 0.6 kcal/mol, ΔE -17.0 ± 0.6 kcal/mol
- CC/C=C(/C)C(C)(N)Cl: barrier 110.0 ± 0.7 kcal/mol, ΔE -2.9 ± 0.6 kcal/mol
CN/C(=C\O)SCCO
- CNC1(CO)OCCS1: barrier 46.8 ± 0.7 kcal/mol, ΔE -10.5 ± 0.6 kcal/mol
- CN=C=CO.OCCS: barrier 70.9 ± 0.6 kcal/mol, ΔE 38.4 ± 0.6 kcal/mol
- CN[C@H]1SCCO[C@@H]1O: barrier 71.6 ± 0.6 kcal/mol, ΔE -9.5 ± 0.6 kcal/mol
- CC=O.CN/C(S)=C\O: barrier 78.2 ± 0.7 kcal/mol, ΔE 11.7 ± 0.6 kcal/mol  (loss of acetaldehyde)